Calculated relative energies of isomers, kcal/mol (gas phase, electronic energies; best shapes found)

CC[C@]1(C)[Si@H](F)CC[C@]1(C)O < C[C@@]1(CCF)[SiH2]CC[C@]1(C)O < CC[SiH2]C(C)(CCF)C(C)=O < CC(=O)CC[SiH2]C(C)CCF < C=C(O)CC[SiH2]C(C)CCF
0, 54 ± 1, 55 ± 1, 56 ± 1, 69 ± 1

C=CC(N)=C=CC(F)=S < C/C=C(/N)C#CC(F)=S ≈ CCC(=N)C#CC(F)=S < C=CC(=[NH2+])C=C=C(F)[S-] < C/C=C1/NC1=C=C(F)S
0, 2 ± 1, 2 ± 1, 16 ± 1, 46 ± 1

C[C@H]1[C@@H](C)C(O)=C(CF)[C@H]1O < CCC(C)C(=O)/C(=C/O)CF < CC[C@]1(C)C(=O)[C@H](CF)[C@@H]1O < CC/C(C)=C(O)\C(=C\O)CF < C/C=C(C)/C(O)=C(\CO)CF
0, 1 ± 1, 10 ± 1, 16 ± 1, 19 ± 1

CC1=C(Cl)C(C)C=CO1 < C=C1OCC=C1C(C)Cl < C=CC1COC(C)=C1Cl < C=C1OC[C@H]2[C@H](C)[C@@]12Cl < C#C[C@]1(Cl)[C@@H](C)[C@@H]1CO < C[C@@H]1C(Cl)=C2C[C@H]1CO2
0, 3 ± 1, 10 ± 1, 15 ± 1, 44 ± 1, 73 ± 2

C=C[C@H]1C(=S)N[C@H]1C < C=C/C=C([S-])/[NH+]=C\C < C=C/C=C([S-])\[NH+]=C\C
0, 22 ± 1, 24 ± 1

C=C/C(C)=N/C(=O)ON=S ≈ C=C/C(C)=N\C(=O)ON=S < CC1=NCC1C(=O)ON=S < CC1=CCN1C(=O)ON=S < C=C=CC/N=C(\O)ON=S
0, 0, 10 ± 1, 11 ± 1, 35 ± 1

ClC1(Cl)CC=N1 < C=C(Cl)/C=N/Cl < ClN1[C@H]2C[C@]21Cl
0, 9 ± 1, 52 ± 1

N#CC1=C(OC2CO2)S1=O < CC(=O)OC(=S)C#CN=O < O=NC#CC(=O)SC1CO1 < C=COSC(=O)C#CN=O < O=NC#CC(=S)OC1CO1
0, 8 ± 1, 36 ± 1, 40 ± 1, 43 ± 1

C=CC(=C)C(=O)OC(C)C < CC(C)OC(=O)C1=CCC1 < C=C1C/C1=C(/O)OC(C)C < C=C=C1CC1(O)OC(C)C
0, 8 ± 1, 50 ± 1, 60 ± 1

CN1CCC[C@@H]2CCO[C@@H]21 < C=N[C@@H]1CCC[C@@H]1CCO < CN1OCC[C@H]2CCC[C@H]21 < CNOCCC1C=CCC1 < C=C1CCCC1N(C)OC
0, 11 ± 1, 30 ± 1, 49 ± 1, 52 ± 1